Computed reactions and their energies (gas phase, electronic energies; relative to separate molecules; machine-learned potential, ±0.7 kcal/mol)

From C=P(C)(C)C.COCCO
1. COCCOP(C)(C)(C)C; reaction energy -20 kcal/mol
2. COC(CO)P(C)(C)(C)C; reaction energy 6 kcal/mol
3. CP(C)(C)(C)COCCO; reaction energy 1 kcal/mol
4. COCCCP(C)(C)(C)O; reaction energy -29 kcal/mol
5. COC(CO)C[PH](C)(C)C; reaction energy 4 kcal/mol